Isomers by computed energy, kJ/mol (electronic energies, gas phase; best shapes found; machine-learned potential)

CS(=O)(=O)COCOCBr  0
C=S(=O)(O)COCOCBr  208 ± 3
CS(=O)(O)=COCOCBr  217 ± 3

CC/C([SiH3])=C/C(C)C  0
CCC1([SiH3])CC1(C)C  26 ± 2
CC(C)(C)C1([SiH3])CC1  29 ± 2
CCC(=[SiH2])C(C)(C)C  87 ± 2

CC1=NCOC(C)O1  0
C=COCNC(C)=O  24 ± 2
C=C1NCOC(C)O1  72 ± 2
C=NC(=C)OC(C)O  105 ± 2
C=COC(=C)NCO  137 ± 2
C=C=NCOC(C)O  146 ± 2

C=C(N)C(=C=C=O)N=O  0
NC1=CC(O)=C=C1N=O  59 ± 9
[NH2+]=C1CC([O-])=C=C1N=O  62 ± 9
N=C1CC(O)=C=C1N=O  115 ± 9

[BH2-]=C1[NH+]=CC(=C)C1C  0
BC1=NCC(=C)C1C  1 ± 2
BC1=N[C@@H]2C[C@@H]2[C@H]1C  20 ± 2
B[C@@]12N=C[C@@]1(C)[C@@H]2C  126 ± 2
B[C@@]12N=C[C@]1(C)[C@@H]2C  130 ± 2
BC1=C(C)C2(C)CN12  140 ± 2
BC(N=C)C(C)=C=C  153 ± 2

O=CC1CCNC1=O  0
C=CC(C=O)C(N)=O  62 ± 2
C=C/C(=C/O)C(N)=O  74 ± 2
C=CC(C=O)C(=N)O  115 ± 2

O=CC1=CCC=C1  0
C=CC=C=CC=O  129 ± 1
C#C/C(C=C)=C/O  168 ± 1
C#CC(C=C)C=O  171 ± 1
C=CC1=C=COC1  290 ± 1
C=CC1C=C=CO1  322 ± 1

CC(=O)NC(C=O)/C=C/CC(=O)O  0
CC(=O)NC(/C=C/CC(=O)O)=C/O  13 ± 4
C/C(O)=N\C(C=O)/C=C/CC(=O)O  45 ± 4
C/C(O)=[NH+]/C(/C=C/CC(=O)O)=C/[O-]  121 ± 4

CS(=O)C(C=O)/C=C/c1cccs1  0
CS(=O)/C(C=O)=C/Cc1cccs1  1 ± 4
C[S+](O)C(/C=C/c1cccs1)=C/[O-]  46 ± 4

CN(C)C(Cl)/C=C\C=O  0
CN(C)/C=C/C(Cl)C=O  4 ± 3
CN(C)/C=C/C(Cl)=C\O  20 ± 3